[1,5] shift of a group, calculated (gas phase, electronic energies; closed-shell steps only; machine-learned potential)

(barrier, reaction energy; kcal/mol)
FC1C=C(C#CCl)N=NC1>>FN1CC=CC(C#CCl)=N1  64.2 ± 0.7  31.2 ± 0.7
Cn1ocnc1=S>>CN1S/C1=N/C=O  25.0 ± 0.6  8.8 ± 0.5
N#CC(=C=O)N=C1CC1>>C=C1CC(=O)C(C#N)=N1  31.2 ± 0.7  -44.5 ± 0.6
C[N+](C)=CC(C=O)CN>>C/N=C/C(C=O)C[NH2+]C  73.2 ± 0.7  -6.8 ± 0.6
OC1(F)C=CC=CCC1>>OC1=CC=CC(F)CC1  51.8 ± 0.6  4.4 ± 0.6
C=C(F)/C(C)=N\CCC>>C=N/C(C)=C(/F)CCC  69.5 ± 0.6  0.5 ± 0.6
CC1=C[C@@H](N)C2=C1C[C@@H](C)O2>>CC1=C2C[C@@H](C)OC2=C[C@@H]1N  57.7 ± 0.8  -4.7 ± 0.8
CN/C=C(\C#CF)SC>>CSC(=C=C(C)F)C=N  70.6 ± 0.6  -23.2 ± 0.6
CNN=C=CN=O>>CNO/N=C\C#N  35.4 ± 2.1  -18.0 ± 0.5
C=C=CC1C=NN=C1CS>>C=C=CC1C=C(CS)N=N1  33.9 ± 0.7  4.5 ± 0.7
C/C=C1/CPSC(C)=N1>>CC(=S)/N=C1\CPC1C  53.8 ± 0.6  22.0 ± 0.6
CC1(C)C=NN=C1>>CC1=CN=NC1C  41.3 ± 0.5  0.1 ± 0.5